Calculated relative energies of isomers, eV (gas phase, electronic energies; best shapes found; from a machine-learned potential, ±0.03 eV)

CC(=O)CC(=N)C(=O)F < CC1(F)CC(C=O)=NO1 < CC1(F)CC(=C=O)NO1
0.00, 1.42, 2.42